[3,3] sigmatropic shift, calculated (gas phase, no zero-point energy; ±3 kJ/mol)

(reaction energy; kJ/mol)
C=C=C1OOC1=C=O | C=C1C(=O)C(=O)C1=O | -458
O=CC1=C=NC(Br)=C=NC1 | N#CC1(C=O)CN1C#CBr | -26
N#CN1NC(=S)C1=C=O | N#C/N=C1/C(=N)SC1=O | -209
C=CNOC(=O)Cl | N=CCOC(=O)Cl | -153
CC(C)(C=S)OC=N | CC(C)=CSNC=O | -34
C=CSC(=C\C)/N=C\Cl | CC=C=NC(Cl)CC=S | +26
C=C(C)OSC(C)=O | CC(=O)COC(C)=S | -76
C=CCC(C)(N)C=O | C=CCO/C=C(/C)N | +68
O=C=CSC1(C=O)CC1=O | O=C(C=S)O/C=C1\CC1=O | +48
NC1=CSSC=CC1N | N[C@@H]1[C@@H](C=S)[C@]1(N)C=S | +107
O=C=CSC1(C=O)CC1=O | O=CC1=C(OC(=O)C=S)C1 | +72
C=C[C@@H]1BO[C@@H](F)CC(=O)C1 | C=C1CC(F)OB/C=C\CO1 | +78